Loss of methanol: 10 computed examples (electronic energies, gas phase; closed-shell steps only; from a machine-learned potential)

(barrier; kJ/mol)
CO/C(=C/B(O)O)C1CC1 → CO.OB(O)C=C=C1CC1: 364 ± 3
COC/C=C/C1CC1 → C=CC=C1CC1.CO: 379 ± 1
C=NC(S)OC → C=NC=S.CO: 162 ± 2
COC(P)SC → CO.CSC=P: 211 ± 2
CCC[C@](O)(OC)[C@@H](C)Cl → CCC/C(O)=C(/C)Cl.CO: 294 ± 3
COC(C#CNC=S)CS → CO.S=CN=C=C=CCS: 254 ± 3
CO[C@](O)(CCO)[C@@H](F)S → CO.O=C(CCO)C(F)S: 192 ± 3
CO[C@H](Cl)[C@](C)(S)OC → CO.COC(Cl)C(C)=S: 169 ± 3
CCC(=C=CO)C(C)OC → C/C=C(\C#CO)CC.CO: 301 ± 2
COC/C=C(/CN)C1CC1 → C=CC(CN)=C1CC1.CO: 286 ± 3